Lowest calculated barriers found (gas phase, electronic energies; relative to the pair in contact; products in contact)

Start: C=CCC(=O)Cl.[CH2-]C#N

| product | reaction energy (kcal/mol) | barrier (kcal/mol) |
|---|---|---|
| C=C/C=C(/[O-])Cl.CC#N | -27.5 ± 0.7 | 4.0 ± 0.6 |

Start: CC(=O)Cl.O=P([O-])(O)O

| product | reaction energy (kcal/mol) | barrier (kcal/mol) |
|---|---|---|
| CC(=O)OP(=O)(O)O.[Cl-] | -30.4 ± 0.6 | 6.2 ± 0.6 |
| C=C([O-])Cl.O=P(O)(O)O | 3.7 ± 0.6 | 9.2 ± 0.6 |
| C=C=O.O=P(O)(O)O.[Cl-] | -4.3 ± 0.6 | 10.1 ± 0.6 |
| CC(=O)OP(=O)([O-])O.Cl | -12.1 ± 0.6 | 18.8 ± 0.6 |
| CC(O)(Cl)OP(=O)([O-])O | -4.1 ± 0.6 | 43.7 ± 0.6 |

Start: O=C(Cl)CC(F)F.O=P([O-])(O)O

| product | reaction energy (kcal/mol) | barrier (kcal/mol) |
|---|---|---|
| O=C(CC(F)F)OP(=O)(O)O.[Cl-] | -19.8 ± 0.8 | 8.6 ± 0.8 |
| O=C(F)CC(F)OP(=O)(O)O.[Cl-] | -24.8 ± 0.8 | 37.5 ± 0.8 |
| O=P(O)(O)OCC(F)F.[C-]#[O+].[Cl-] | -5.1 ± 0.8 | 49.7 ± 0.9 |

Start: O=C(Cl)CBr.O=P([O-])(O)O

| product | reaction energy (kcal/mol) | barrier (kcal/mol) |
|---|---|---|
| O=P(O)(O)OC([O-])(Cl)CBr | -1.9 ± 0.8 | 2.6 ± 0.7 |
| O=C(CBr)OP(=O)(O)O.[Cl-] | -19.6 ± 0.7 | 3.8 ± 0.7 |
| O=P(O)(O)O.[O-]/C(Cl)=C/Br | 5.6 ± 0.7 | 10.9 ± 0.7 |
| O=P(O)(O)OCC([O-])(Cl)Br | -3.4 ± 0.7 | 13.3 ± 0.7 |

Start: O=C(Cl)Cc1ccncc1.O=P([O-])(O)O

| product | reaction energy (kcal/mol) | barrier (kcal/mol) |
|---|---|---|
| O=P(O)(O)OCc1ccncc1.[C-]#[O+].[Cl-] | 13.8 ± 1.1 | 44.8 ± 1.1 |

Start: CC(=O)CCC(=O)Cl.[F-]

| product | reaction energy (kcal/mol) | barrier (kcal/mol) |
|---|---|---|
| C/C([O-])=C/CC(=O)Cl.F | -4.0 ± 0.6 | 1.6 ± 0.6 |
| C=C([O-])CCC(=O)Cl.F | -0.4 ± 0.6 | 3.4 ± 0.6 |

Start: O=C(Cl)CC(F)F.[OH-]

| product | reaction energy (kcal/mol) | barrier (kcal/mol) |
|---|---|---|
| O.O=C(Cl)C[C-](F)F | 4.2 ± 0.6 | 6.3 ± 0.6 |

Start: C[S-].O=C(Cl)CC1CCC1

| product | reaction energy (kcal/mol) | barrier (kcal/mol) |
|---|---|---|
| CS.[O-]/C(Cl)=C\C1CCC1 | 1.7 ± 0.7 | 7.1 ± 0.7 |
| CSCC1CCC1.[C-]#[O+].[Cl-] | -16.4 ± 0.7 | 34.7 ± 0.8 |

Start: CC#CCC(=O)Cl.C[S-]

| product | reaction energy (kcal/mol) | barrier (kcal/mol) |
|---|---|---|
| CC#C/C=C(\[O-])Cl.CS | -12.0 ± 0.6 | 0.8 ± 0.6 |
| CS/C(C)=[C-]\CC(=O)Cl | 7.1 ± 0.6 | 13.0 ± 0.6 |

Start: C[S-].O=C(Cl)CC1CC1

| product | reaction energy (kcal/mol) | barrier (kcal/mol) |
|---|---|---|
| CS.[O-]/C(Cl)=C\C1CC1 | -1.4 ± 0.6 | 4.2 ± 0.6 |
| CSCC1CC(=O)C1.[Cl-] | -35.9 ± 0.6 | 35.3 ± 0.7 |
| CSCC[CH-]CC(=O)Cl | 24.3 ± 0.6 | 64.1 ± 2.1 |

Start: CC(=O)Cl.C[S-]

| product | reaction energy (kcal/mol) | barrier (kcal/mol) |
|---|---|---|
| C=C=O.CS.[Cl-] | -6.0 ± 0.4 | 5.1 ± 0.4 |
| C=C([O-])Cl.CS | -0.3 ± 0.4 | 5.4 ± 0.4 |
| CSC.[C-]#[O+].[Cl-] | -18.5 ± 0.4 | 32.3 ± 0.5 |

Start: C=[NH2+].CC(=O)NCC(=O)Cl

| product | reaction energy (kcal/mol) | barrier (kcal/mol) |
|---|---|---|
| CC(=O)[NH+](CN)CC(=O)Cl | 16.7 ± 0.7 | 22.9 ± 0.7 |
| CC(=O)N/C=C(\Cl)OC[NH3+] | 18.3 ± 0.7 | 47.8 ± 0.7 |